Computed reactions, easiest found (gas phase, electronic energies; reactants and products apart; closed-shell steps only; machine-learned potential)

Start: O=C=C1NC2CC=C12
1. C=CC1=CNC1=C=O; barrier 74 ± 2 kJ/mol; ΔE = -154 ± 2 kJ/mol
2. N=CCC=C=C=C=O; barrier 147 ± 9 kJ/mol; ΔE = -184 ± 2 kJ/mol
3. O=CC1=C2C=CC2N1; barrier 214 ± 2 kJ/mol; ΔE = -52 ± 2 kJ/mol
4. [O-]/C=C1/[NH+]=C2CC=C21; barrier 277 ± 2 kJ/mol; ΔE = 96 ± 3 kJ/mol

* * *

Start: C[C@H]1[C@@H](C)[C@@H]1/C=N/OS
1. CC1C(C)C1/C=N/[SH]=O; barrier 92 ± 9 kJ/mol; ΔE = -114 ± 3 kJ/mol
2. C=CC(C)/C=C/NOS; barrier 264 ± 3 kJ/mol; ΔE = 39 ± 3 kJ/mol

* * *

Start: C/C(=C/[C@H](N)[C@H](C)O)[C@H](C)O
1. CC=O.C[C@H](O)[C@H](C)/C=C\N; barrier 208 ± 3 kJ/mol; ΔE = 39 ± 3 kJ/mol
2. C=C/C(C)=C\[C@H](N)[C@H](C)O.O; barrier 300 ± 3 kJ/mol; ΔE = 47 ± 3 kJ/mol
3. C/C(=C/C=C(\C)O)C(C)O.N; barrier 332 ± 3 kJ/mol; ΔE = 29 ± 3 kJ/mol
4. C.C/C(C=O)=C/[C@H](N)[C@H](C)O; barrier 361 ± 3 kJ/mol; ΔE = 39 ± 3 kJ/mol
5. C.C/C(=C/[C@H](N)C=O)[C@H](C)O; barrier 377 ± 3 kJ/mol; ΔE = 53 ± 3 kJ/mol

* * *

Start: CN(C)C(C)(S)NO
1. C[NH+](C)C(C)([S-])NO; barrier 109 ± 3 kJ/mol; ΔE = 20 ± 2 kJ/mol
2. CN(C)C(C)(O)NS; barrier 163 ± 2 kJ/mol; ΔE = -128 ± 2 kJ/mol

* * *

Start: C=CC(O)C#CC(C)C
1. CC(C)C1=CC(O)=CC1; barrier 274 ± 2 kJ/mol; ΔE = -164 ± 2 kJ/mol
2. C=CC1(O)C=C1C(C)C; barrier 295 ± 2 kJ/mol; ΔE = 45 ± 2 kJ/mol
3. CCC(=O)C#CC(C)C; barrier 304 ± 2 kJ/mol; ΔE = -75 ± 2 kJ/mol
4. C=CC1O/C1=C/C(C)C; barrier 321 ± 2 kJ/mol; ΔE = 22 ± 2 kJ/mol
5. C#CC(C)C.C=CC=O; barrier 322 ± 2 kJ/mol; ΔE = 50 ± 2 kJ/mol
6. C=C=CC#CC(C)C.O; barrier 337 ± 2 kJ/mol; ΔE = 85 ± 2 kJ/mol

* * *

Start: CSC(C)(O)N(C#N)/C=C/F
1. CSC(C)=O.N=C=N/C=C/F; barrier 113 ± 3 kJ/mol; ΔE = 3 ± 3 kJ/mol
2. CSC(C)=O.N#C/N=C\CF; barrier 136 ± 3 kJ/mol; ΔE = -17 ± 3 kJ/mol
3. CSC(C)=O.N#CN/C=C/F; barrier 152 ± 3 kJ/mol; ΔE = -2 ± 3 kJ/mol
4. CC(=O)N(C#N)/C=C/F.CS; barrier 174 ± 3 kJ/mol; ΔE = 0 ± 3 kJ/mol
5. C=C(O)SC.N#C/N=C/CF; barrier 192 ± 4 kJ/mol; ΔE = 75 ± 3 kJ/mol
6. C=C(O)SC.N#C/N=C\CF; barrier 205 ± 3 kJ/mol; ΔE = 74 ± 3 kJ/mol

* * *

Start: CC1=CNC1=O.FC1=CC#S#C1
1. C[C@]12C(=O)N[C@H]1[C@]13C=C(F)[C@@]12S3; barrier 44 ± 4 kJ/mol; ΔE = -252 ± 4 kJ/mol

* * *

Start: NNCCC(=C=O)OCCl
1. O[C]C1(OCCl)CCNN1; barrier 176 ± 3 kJ/mol; ΔE = 98 ± 3 kJ/mol
2. [NH2+]=NCC/C(=C/[O-])OCCl; barrier 198 ± 3 kJ/mol; ΔE = 47 ± 3 kJ/mol
3. N.N=CCC(=C=O)OCCl; barrier 310 ± 3 kJ/mol; ΔE = -34 ± 3 kJ/mol